Isomers, calculated energies in kJ/mol (gas phase, electronic energies; best shapes found)

isomer,energy
C=NCC(F)C(=O)SCBr,0
F[C@@H]1C=NCO[C@@H]1[C@H](S)Br,20 ± 3
FC1CNCO/C1=C(\S)Br,20 ± 3
FC1CNCO/C1=C(/S)Br,23 ± 3
C=NC[C@@H](F)C(=O)[C@H](S)Br,28 ± 3
C=NCC(F)/C(O)=C(\S)Br,56 ± 3
C=NC/C(F)=C(\O)C(S)Br,63 ± 3

isomer,energy
N/C=N\OC(=O)CCF,0
O=C(CCF)N/C=N\O,21 ± 3
N=CNOC(=O)CCF,38 ± 3

isomer,energy
C=C=C(C=N)CC,0
C#C/C(=C\N)CC,2 ± 2
C#CC1(CN)CC1,68 ± 2

isomer,energy
C/C(O)=C/C(=O)O/N=C/C1CO1,0
CC(=O)CC(=O)O/N=C/C1CO1,16 ± 4
CC(=O)CC(=O)ON=C=CCO,32 ± 4

isomer,energy
CNCC1CCCCO1,0
CNCCCCCC=O,22 ± 3
C=CCCC(O)CNC,54 ± 3

isomer,energy
NCCC(=O)O/N=C/CCl,0
NCCC(=O)ON/C=C/Cl,44 ± 3
OC1(O/N=C/CCl)CCN1,88 ± 3

isomer,energy
O=C(Cl)C1=CC2COCC2=N1,0
O=C(Cl)C1=NC2=C(COC2)C1,0
O=C(Cl)C1=NC2COCC2=C1,1 ± 3
O=C(Cl)C1=N[C@@]23CO[C@@H]2[C@H]3C1,122 ± 3

isomer,energy
FC(Cl)CBr,0
FC(Br)CCl,6 ± 1
FCC(Cl)Br,19 ± 1

isomer,energy
C/C(CP)=N\C(C)(Cl)SCCl,0
C=C(C)N(P)C(C)(Cl)SCCl,12 ± 3
CC(C)=[N+]([PH-])C(C)(Cl)SCCl,93 ± 3

isomer,energy
C/C=C(/C=N)C(C)F,0
C/C=C(\C=N)C(C)F,1 ± 2
C[C@@H](F)C1=CN[C@@H]1C,80 ± 2